Calculated reactions and barriers (gas phase, electronic energies; products apart; closed-shell steps only; from a machine-learned potential)

C[C@H]1[C@H:1](C[SiH3:2])[C@:3]1(C)O → C[C@@H]([C@@H:1]1C[SiH2:2]1)[C@@H:3](C)O (rearrangement): broken C1–C3, Si2–H4; formed C1–Si2, C3–H4; activation energy 71.6 ± 2.1 kcal/mol   ΔE 3.6 ± 0.6 kcal/mol

C[C@H:1]1[C@H:2](C[SiH3])[C@:3]1(C)O → C/[CH:1]=[C:2](\C[SiH3])[CH:3](C)O (rearrangement): broken C1–C3, C2–H4; formed C3–H4; activation energy 72.0 ± 0.6 kcal/mol   ΔE -8.0 ± 0.6 kcal/mol

C[C@H:1]1[C@H](C[SiH3])[C@@:2]1(O)[CH3:3] → C[CH2:1]C(C[SiH3])[C:2](O)=[CH2:3] (rearrangement): broken C1–C2, C3–H4; formed C1–H4; activation energy 75.1 ± 2.1 kcal/mol   ΔE -9.5 ± 0.6 kcal/mol

C[C@@]1(O)[C@@H:1](C)[C@@H:2]1[CH2:3][SiH3] → CC(O)([CH2:1]C)/[CH:2]=[CH:3]/[SiH3] (rearrangement): broken C1–C2, C3–H4; formed C1–H4; activation energy 75.5 ± 2.1 kcal/mol   ΔE -7.8 ± 0.6 kcal/mol

C[C@H:1]1[C@H](C[SiH3])[C@:2]1(C)[OH:3] → C[C:1]1=[C:2](C)C1C[SiH3].[OH2:3] (loss of water): broken C1–H4, C2–O3; formed O3–H4; activation energy 82.2 ± 0.6 kcal/mol   ΔE 32.4 ± 0.6 kcal/mol

CO[C:3](CP)([CH:2]=C=[CH2:1])[CH3:4] → C([CH3:1])#[CH:2].CO[C:3](CP)=[CH2:4] (fragmentation): broken C2–C3, C4–H5; formed C1–H5; activation energy 63.9 ± 0.6 kcal/mol   ΔE 19.1 ± 0.6 kcal/mol

C=C=[CH:1][C:2](C)(CP)[O:3]C → C=C=[C:1]=[C:2](C)CP.C[OH:3] (loss of methanol): broken C1–H4, C2–O3; formed O3–H4; activation energy 68.0 ± 0.6 kcal/mol   ΔE 23.2 ± 0.6 kcal/mol

C=[C:1]=[CH:2]C(C)(C[PH2:3])OC → C=[CH:1][C@H:2]1[C@@](C)(OC)C[PH:3]1 (rearrangement): broken P3–H4; formed C1–H4, C2–P3; activation energy 86.2 ± 0.7 kcal/mol   ΔE -17.1 ± 0.6 kcal/mol

C=N/[CH:1]=C(\CC)[N:2](S)[C:3](=C)C → C=N[CH:1](/C(CC)=[N:2]\S)[C:3](=C)C ([1,3] shift of a group): broken N2–C3; formed C1–C3; activation energy 73.5 ± 2.1 kcal/mol   ΔE -6.2 ± 0.8 kcal/mol

C[C@H]1[C@@H]([CH3:1])C[C:2](Cl)=[C:3]1O → C[C@H]1[C@@H]2C[C@H:2](Cl)[C@@:3]1(O)[CH2:1]2 (rearrangement): broken C1–H4; formed C1–C3, C2–H4; activation energy 81.0 ± 2.1 kcal/mol   ΔE 12.9 ± 0.6 kcal/mol

C[C@@H]1C([OH:4])=[C:2]([Cl:3])[CH2:1][C@@H]1C → C[C@@H]1C(=[O:4])[CH:2]=[CH:1][C@@H]1C.[ClH:3] (loss of hydrogen chloride): broken C1–H5, C2–Cl3, O4–H6; formed C2–H5, Cl3–H6; activation energy 87.4 ± 2.1 kcal/mol   ΔE 5.2 ± 0.6 kcal/mol

C[C@H]1CC(Cl)=[C:1]([OH:2])[C@H:3]1C → CC(CC(Cl)=[C:1]=[O:2])[CH2:3]C (rearrangement): broken C1–C3, O2–H4; formed C3–H4; activation energy 88.3 ± 0.6 kcal/mol   ΔE 21.0 ± 0.6 kcal/mol